Loss of isocyanic acid, calculated barrier (gas phase, electronic energies; closed-shell steps only; machine-learned potential, ±0.6 kcal/mol)

(barrier; kcal/mol)
N#CO[C@]1(Cl)[SiH2][C@H]1Br>>ClC1=C(Br)[SiH2]1.N=C=O  28.7
CCC(NC)C(=N)O>>CCCNC.N=C=O  86.9
NC(=O)N1C=CC=CC1>>C1=CCNC=C1.N=C=O  51.9
NC(=O)N1C=CC=CC1>>C1=CCN=CC1.N=C=O  68.4
COCNC=O>>COC.N=C=O  92.8
C[C@]1(OC(N)=O)C[C@H](O)O1>>C[C@]1(O)C[C@H](O)O1.N=C=O  54.4
C=C(C(=N)O)N(C)N>>C=CN(C)N.N=C=O  80.3
CC([SiH3])C#CC(N)=O>>C#CC(C)[SiH3].N=C=O  70.1